Lowest calculated barriers found (gas phase, electronic energies; products apart; closed-shell steps only)

reaction, reaction energy, barrier (kJ/mol)
CCCO[C@]1(C)CC[C@@H]1NN >> C=C.CCCO/C(C)=C\NN  90 ± 3  290 ± 9
CCCO[C@]1(C)CC[C@@H]1NN >> CCCOC1(C)CCC1=N.N  -58 ± 3  323 ± 3
CCCO[C@]1(C)CC[C@@H]1NN >> C=C.CO[C@]1(C)CC[C@@H]1NN  119 ± 3  390 ± 3
CC1CN1COC(O)=C=O >> C[C@H]1C[C@]2(O)OCN1C2=O  -215 ± 3  171 ± 3
CC1CN1COC(O)=C=O >> CC1CN1CC(=O)C(=O)O  -197 ± 3  182 ± 9
CC1CN1COC(O)=C=O >> CC1CN1COC=O.[C-]#[O+]  -157 ± 3  275 ± 3
CC1CN1COC(O)=C=O >> CCC/N=C/OC(O)=C=O  -88 ± 3  289 ± 9